Easiest reactions found, calculated (gas phase, no zero-point energy; reactants and products apart; closed-shell steps only)

Reactions of NC1OCC(=O)C1=O
* N=COCC(O)=C=O, barrier 222 ± 2 kJ/mol, reaction energy 65 ± 2 kJ/mol
* N=CC(=O)C(=O)CO, barrier 228 ± 2 kJ/mol, reaction energy 19 ± 2 kJ/mol
* O=C1CO[C@@H]2N[C@]12O, barrier 254 ± 2 kJ/mol, reaction energy 63 ± 2 kJ/mol

Reactions of C=NPCCN.COC(N)F
* COC(F)NCNPCCN, barrier 163 ± 3 kJ/mol, reaction energy -80 ± 3 kJ/mol

Reactions of COC=C=COC
* C#CCOC.C=O, barrier 221 ± 2 kJ/mol, reaction energy 65 ± 1 kJ/mol
* CO/C=C(\C)C=O, barrier 266 ± 1 kJ/mol, reaction energy -172 ± 1 kJ/mol

Reactions of CC(=O)C1(F)SS1=O.NCC(O)N=O
* CC1(O)S(=O)SC1(F)NCC(O)N=O, barrier 117 ± 4 kJ/mol, reaction energy -87 ± 4 kJ/mol
* CC(=O)NCC(O)N=O.O=S1SC1F, barrier 198 ± 4 kJ/mol, reaction energy -57 ± 4 kJ/mol

Reactions of CB1C=C1N
* C/B=C/C=N, barrier 305 ± 2 kJ/mol, reaction energy 82 ± 1 kJ/mol
* CB=CC=N, barrier 306 ± 2 kJ/mol, reaction energy 78 ± 1 kJ/mol
* C=BC(=C)N, barrier 315 ± 2 kJ/mol, reaction energy 106 ± 1 kJ/mol
* C=[B-](C)C#[NH+], barrier 349 ± 2 kJ/mol, reaction energy 68 ± 1 kJ/mol
* C#CB(C)N, barrier 355 ± 1 kJ/mol, reaction energy -116 ± 2 kJ/mol

Reactions of NCC(=C=C(N)O)CC=O
* NCC(=C=C([NH3+])[O-])CC=O, barrier 156 ± 3 kJ/mol, reaction energy 59 ± 3 kJ/mol
* N.NCC(=C=C=O)CC=O, barrier 171 ± 3 kJ/mol, reaction energy 45 ± 3 kJ/mol
* N=C(O)/C=C(\CN)CC=O, barrier 194 ± 3 kJ/mol, reaction energy -106 ± 3 kJ/mol
* N=C(O)/C=C(/CN)CC=O, barrier 195 ± 3 kJ/mol, reaction energy -119 ± 3 kJ/mol
* [NH-]C(O)=C=C(C=[NH2+])CCO, barrier 205 ± 3 kJ/mol, reaction energy 78 ± 3 kJ/mol
* C=N.NC(O)C#CCC=O, barrier 240 ± 3 kJ/mol, reaction energy 115 ± 3 kJ/mol
* CN.NC(=O)C#CCC=O, barrier 273 ± 3 kJ/mol, reaction energy 9 ± 3 kJ/mol
* N=C=C=C(CN)CC=O.O, barrier 279 ± 3 kJ/mol, reaction energy 79 ± 3 kJ/mol
* C=N.NC(O)=C=CCC=O, barrier 426 ± 3 kJ/mol, reaction energy 105 ± 3 kJ/mol

Reactions of C/C(O)=C/C1NC=C1O
* C/C(O)=C/C=C(\O)C=N, barrier 119 ± 3 kJ/mol, reaction energy -115 ± 3 kJ/mol
* CC(=O)/C=C/C(O)=C\N, barrier 120 ± 3 kJ/mol, reaction energy -129 ± 3 kJ/mol
* CC(=O)[C@@H]1[C@@H]2NC[C@]12O, barrier 180 ± 3 kJ/mol, reaction energy 7 ± 3 kJ/mol
* CC1=C[C@@H]2NC[C@]2(O)O1, barrier 213 ± 3 kJ/mol, reaction energy -87 ± 3 kJ/mol
* C[C@@H](O)[C@@H]1[C@@H]2N=C[C@]12O, barrier 271 ± 3 kJ/mol, reaction energy 84 ± 3 kJ/mol

Reactions of O=N[C@@H]1O[C@@H]2S[C@H]12
* C1=NO[S+]2[CH-]C2O1, barrier 97 ± 2 kJ/mol, reaction energy 59 ± 2 kJ/mol
* O=CS/C=C\N=O, barrier 178 ± 9 kJ/mol, reaction energy -131 ± 2 kJ/mol
* O=CC1C=NOS1, barrier 182 ± 9 kJ/mol, reaction energy -155 ± 2 kJ/mol
* O=CC1C=[N+]([O-])S1, barrier 187 ± 9 kJ/mol, reaction energy -97 ± 2 kJ/mol
* O=N/C=[O+]/C=C\[S-], barrier 213 ± 9 kJ/mol, reaction energy 48 ± 9 kJ/mol
* O/N=C1/O[C@@H]2S[C@H]12, barrier 253 ± 2 kJ/mol, reaction energy -71 ± 2 kJ/mol

Reactions of CC1=C(Cl)PN1.[O-]C12C=S1#[N+]2
* CC1(S23=CC2([O-])[NH+]=3)NP=C1Cl, barrier 23 ± 9 kJ/mol, reaction energy -114 ± 3 kJ/mol

Reactions of CCCC(O)(CC)CO
* CC/C=C(/CC)CO.O, barrier 276 ± 2 kJ/mol, reaction energy 66 ± 2 kJ/mol
* CCC/C(=C\O)CC.O, barrier 298 ± 2 kJ/mol, reaction energy 52 ± 2 kJ/mol
* CCC.CCC(=O)CO, barrier 353 ± 2 kJ/mol, reaction energy 33 ± 2 kJ/mol
* CC.CCCC(=O)CO, barrier 364 ± 2 kJ/mol, reaction energy 33 ± 2 kJ/mol
* C=O.CCCC(O)CC, barrier 403 ± 2 kJ/mol, reaction energy 91 ± 2 kJ/mol

Reactions of C[C@@H]1C(=N)[C@H]1F.O/C=C(\O)CCl
* C[C@H]1[C@H](F)[C@@]1(N)[C@H](O)C(=O)CCl, barrier 58 ± 4 kJ/mol, reaction energy -180 ± 4 kJ/mol
* C[C@H]1[C@H](F)[C@@H]1N[C@H](O)C(=O)CCl, barrier 132 ± 4 kJ/mol, reaction energy -156 ± 4 kJ/mol

Reactions of CNC(S)=C=C=NN
* CNC(=S)C=C=NN, barrier 115 ± 2 kJ/mol, reaction energy -115 ± 2 kJ/mol
* C[NH2+]C([S-])=C=C=NN, barrier 130 ± 2 kJ/mol, reaction energy 63 ± 2 kJ/mol